Lowest calculated barriers found (gas phase, electronic energies; products apart; closed-shell steps only)

Reactions of CC[C@@H](C)[C@](C)([SiH3])CO
* C=O.CC[C@@H](C)[C@H](C)[SiH3], ΔE 17 ± 1 kcal/mol, activation energy 88 ± 1 kcal/mol  (loss of formaldehyde)

* * *

Reactions of CC[C@@]1(O)[C@@H]2CC[C@@H]21
* C=CC(O)(C=C)CC, ΔE -10 ± 1 kcal/mol, activation energy 49 ± 1 kcal/mol
* CCC(=O)C1CCC1, ΔE -23 ± 1 kcal/mol, activation energy 64 ± 1 kcal/mol
* C=C.CCC1(O)C=C1, ΔE 43 ± 1 kcal/mol, activation energy 84 ± 2 kcal/mol  (retro-[2+2] cycloaddition)